Calculated start, saddle point and product (electronic energies, gas phase; ±1.2 kJ/mol)

C[C@@H]1C=C2CO[C@H]21 → C/C=C/C1=COC1 (ring opening)

15
reactant, positions in Å
C 1.783 0.919 0.946
C 0.781 -0.119 0.487
C 0.665 -0.493 -0.999
C -0.608 -0.043 -1.081
C -1.969 -0.680 -1.000
O -1.808 -0.617 0.461
C -0.702 0.349 0.353
H 1.673 1.122 2.011
H 1.638 1.851 0.400
H 2.802 0.580 0.764
H 0.837 -1.034 1.081
H 1.249 -1.160 -1.618
H -2.068 -1.702 -1.362
H -2.814 -0.066 -1.310
H -0.986 1.323 0.746

15
transition state, 80 kJ/mol above the reactant
C 2.052 0.535 1.036
C 0.878 -0.137 0.381
C 0.497 0.069 -1.006
C -0.868 0.133 -0.875
C -2.156 -0.659 -1.000
O -2.255 -0.593 0.479
C -1.124 0.254 0.507
H 2.165 0.229 2.073
H 1.955 1.620 1.004
H 2.976 0.277 0.508
H 0.650 -1.136 0.738
H 1.140 0.149 -1.872
H -3.028 -0.169 -1.428
H -2.054 -1.680 -1.357
H -1.141 1.093 1.186

15
product, -149 kJ/mol relative to the reactant
C 2.648 0.647 0.352
C 1.194 0.403 0.590
C 0.334 -0.017 -0.347
C -1.075 -0.249 -0.136
C -2.197 -0.783 -0.992
O -3.098 -0.602 0.156
C -1.993 -0.127 0.842
H 3.262 0.022 1.003
H 2.910 1.684 0.566
H 2.918 0.432 -0.680
H 0.824 0.583 1.594
H 0.706 -0.203 -1.350
H -2.524 -0.166 -1.825
H -2.149 -1.834 -1.268
H -2.072 0.197 1.867

Bond lengths, start to saddle to product (Å; atoms in order): C2-C7 1.56, 2.04, 3.24